Easiest reactions found, calculated (gas phase, electronic energies; products apart; machine-learned potential)

reactant: CC1N=N/C1=C(/N)C=N
product: CC=C=C(N)C=N.N#N
barrier: 157 ± 9 kJ/mol
reaction energy: -167 ± 3 kJ/mol

reactant: CC1N=N/C1=C(/N)C=N
product: C/C=N/N=C=C(N)C=N
barrier: 202 ± 3 kJ/mol
reaction energy: 37 ± 3 kJ/mol

reactant: CC1N=N/C1=C(/N)C=N
product: CC1NN=C1C(=N)C=N
barrier: 384 ± 3 kJ/mol
reaction energy: 6 ± 3 kJ/mol

* * *

reactant: C=COC1=C=NCCN1
product: C=C.C=COC(=N)C#N
barrier: 117 ± 3 kJ/mol
reaction energy: -105 ± 3 kJ/mol

reactant: C=COC1=C=NCCN1
product: CC1OC2=NCCN=C21
barrier: 203 ± 3 kJ/mol
reaction energy: -175 ± 3 kJ/mol

reactant: C=COC1=C=NCCN1
product: C=COC1=NCCN=C1
barrier: 303 ± 3 kJ/mol
reaction energy: -205 ± 3 kJ/mol

* * *

reactant: C=C(O)N=C=C(CC)OC
product: C=C=O.CCC(C#N)OC
barrier: 117 ± 3 kJ/mol
reaction energy: -52 ± 3 kJ/mol

reactant: C=C(O)N=C=C(CC)OC
product: CC/C(OC)=C1\CC(O)=N1
barrier: 131 ± 3 kJ/mol
reaction energy: -60 ± 3 kJ/mol

reactant: C=C(O)N=C=C(CC)OC
product: C#CO.CCC(C#N)OC
barrier: 227 ± 3 kJ/mol
reaction energy: 89 ± 3 kJ/mol

reactant: C=C(O)N=C=C(CC)OC
product: C=C(O)/N=C\C(=C/C)OC
barrier: 263 ± 3 kJ/mol
reaction energy: -36 ± 3 kJ/mol